Calculated relative energies of isomers, kcal/mol (gas phase, no zero-point energy; best shapes found; from a machine-learned potential)

S=[SiH]C1[SiH2][SiH2]1 < [CH-]1[SiH2][SiH2][SiH]=[S+]1 < [SiH2]=[Si]1SC1[SiH3] < [SiH2]1[SiH2][Si@@H]2S[C@@H]12
0.0, 21.5 ± 0.4, 27.3 ± 0.4, 37.5 ± 0.3

---

CC(Cl)/N=C/O < OC/N=C/CCl < C=NC(Cl)CO < OCN1CC1Cl
0.0, 15.5 ± 0.4, 16.3 ± 0.4, 32.7 ± 0.4

---

O=CCC(CBr)N=C=CCl < ClC=C=NOCC/C=C\Br < ClC=C=NOCC/C=C/Br < ClC#CN1OCCC1CBr
0.0, 49.1 ± 0.7, 49.9 ± 0.7, 51.8 ± 0.7

---

CC(=N)COC(C)C < C=C(N)COC(C)C < C=C([NH3+])[CH-]OC(C)C < [CH-]=C([NH3+])COC(C)C
0.0, 3.3 ± 0.6, 66.3 ± 0.6, 78.9 ± 0.6

---

CN1C(=S)[C@H](Cl)[C@]2(CS2)[C@@H]1Cl < C=C1S[C@@H](Cl)C(=S)N(C)[C@H]1Cl < C/N=C1\SC/C(=C/Cl)SC1Cl < C/N=C1\SC/C(=C\Cl)SC1Cl < CN1/C(=C/Cl)SCC(=S)C1Cl < CN1/C(=C\Cl)SCC(=S)C1Cl < C=C1SC(Cl)=C(S)N(C)C1Cl
0.0, 11.0 ± 0.8, 13.1 ± 0.8, 14.5 ± 0.8, 20.0 ± 0.8, 22.2 ± 0.8, 22.6 ± 0.8

---

CC1=CCSC2=NCCC12 < C=CC(=C)C1CCNC1=S < C=C/C(C)=C/CCN=C=S < C=C/C(C)=C1/CCN=C1S
0.0, 8.1 ± 0.7, 14.0 ± 0.7, 14.6 ± 0.7

---

C#CC(=C)C(F)=S < C#CC(=S)C(=C)F < C#C[C@@]12C[C@]1(F)S2 < FC12CC1=C=CS2
0.0, 5.5 ± 0.5, 38.8 ± 0.5, 54.4 ± 0.5

---

C=C/C(N)=C/C(C)=O < C=C(N)/C=C/C(C)=O < C/C(O)=C/C1CC1=N < CC(=O)[C@@H]1[C@H]2C[C@]21N < C/C(O)=C1\[C@H]2C[C@@]12N
0.0, 7.4 ± 0.6, 36.2 ± 0.6, 38.5 ± 0.6, 61.0 ± 0.6

---

CC1(Cl)CCCNC1=O < C=CCC(C)(Cl)C(N)=O < C[C@@H]1C[C@](C)(Cl)C(=N)O1 < CC1(Cl)CCCOC1=N < C=CCC(C)(Cl)C(=N)O < C=CCO/C(N)=C(\C)Cl
0.0, 13.1 ± 0.6, 14.9 ± 0.6, 20.4 ± 0.6, 25.9 ± 0.6, 48.6 ± 0.6

---

O=C1NCNC1SCCl < NCNC(=C=O)SCCl < NCN[S+](C#C[O-])CCl
0.0, 32.5 ± 0.7, 69.5 ± 0.7